Lowest calculated barriers found (electronic energies, gas phase; reactants and products apart; from a machine-learned potential, ±0.9 kcal/mol)

Start: CC(N)=C=C=S.Oc1n[nH]nc1F
1. CC(=N)C#CS.Oc1n[nH]nc1F; reaction energy +11.5 kcal/mol   Ea = 24.9 kcal/mol
2. CC(=N)C#CS.O=c1[nH][nH]nc1F; reaction energy +20.4 kcal/mol   Ea = 26.8 kcal/mol
3. CC(N)(C#CS)n1nc(O)c(F)n1; reaction energy -3.0 kcal/mol   Ea = 38.9 kcal/mol
4. C/C(N)=C(/[C]S)n1nc(O)c(F)n1; reaction energy +4.3 kcal/mol   Ea = 41.1 kcal/mol
5. C=C(N)C(=C=S)C1(O)NNN=C1F; reaction energy +10.9 kcal/mol   Ea = 44.2 kcal/mol